Isomers by computed energy, kcal/mol (electronic energies, gas phase; best shapes found; machine-learned potential)

isomer,energy
C=C(C=N)NSC(=O)C[SiH3],0.0
N=CC1(N)CO/C(=C\[SiH3])S1,2.1 ± 0.7
N=CC(=N)COC(=S)C[SiH3],3.6 ± 0.7
N=C/C(N)=C\OC(=S)C[SiH3],5.6 ± 0.7
N=CC1=[NH+]C([S-])(C[SiH3])OC1,26.1 ± 0.8
N=CC(=N)/C=[O+]/C([S-])C[SiH3],64.5 ± 2.1

isomer,energy
C=C=CN(C)C(C)=O,0.0
C#CCN(C)C(C)=O,4.3 ± 0.6
C#CC(NC)C(C)=O,17.9 ± 0.6
C=C=CC(C)(O)N=C,18.7 ± 0.6
C#CC(NC)C(=C)O,28.0 ± 0.6
C#C[C@H]1N(C)[C@@]1(C)O,34.4 ± 0.6
C#C[CH-]/[N+](C)=C(/C)O,48.4 ± 0.6

isomer,energy
CC(=O)/C(=C\F)N(C)C,0.0
C=C(O)/C(=C\F)N(C)C,6.4 ± 0.6
C=[N+](C)/C(CF)=C(/C)[O-],7.2 ± 0.6
CC1=C(N(C)C)C(F)O1,15.0 ± 0.6
C=C([O-])C(CF)=[N+](C)C,24.5 ± 0.7

isomer,energy
CC(=O)C(C)(F)N/N=C\O,0.0
C=C1O[C@H](O)NN[C@]1(C)F,11.9 ± 0.7
C/C(F)=C1\CN(N)C(O)O1,19.7 ± 0.7
C/C(F)=C(\C)OC(O)N=N,32.6 ± 0.7

isomer,energy
C=COC(O)=C=O,0.0
O=CCOC#CO,23.1 ± 0.3
OC#CO/C=C/O,32.5 ± 0.3

isomer,energy
OCC1=CC(F)OCC1,0.0
CCOC(F)C#CCO,38.0 ± 0.6
CCOC(F)/C=C1\CO1,38.7 ± 0.6